Computed activation energies (gas phase, electronic energies; relative to separate molecules; from a machine-learned potential, ±0.6 kcal/mol)

COC[CH:1]=[CH2:2].[N+](=[CH2:3])=[N-:4]>>COC[CH:1]1[CH2:2][N:4]=N[CH2:3]1
formed C1–C3, C2–N4
barrier 13 kcal/mol

COC[CH:1]=[CH2:2].[N+](=[CH2:3])=[N-:4]>>COC[CH:1]1[CH2:2][CH2:3]N=[N:4]1
formed C1–N4, C2–C3
barrier 14 kcal/mol

C=CC[O:1]C.[N-]=[N+:3]=[CH2:2]>>C=CC[O+:1](C)[CH2-:2].N#[N:3]
broken C2–N3; formed O1–C2
barrier 29 kcal/mol

C=[N+]=[N-:3].COC[CH:1]=[CH2:2]>>C=N[N:3]1[CH:1](COC)[CH2:2]1
formed C1–N3, C2–N3
barrier 32 kcal/mol

C(=[CH2:1])[CH:2]1CC1.[CH2:3]=[PH:4]>>C([CH2:1][CH2:3][PH2:4])=[C:2]1CC1
broken C2–H5; formed C1–C3, H5–P4
barrier 25 kcal/mol

C1CC1[CH:1]=[CH2:2].C=[PH:3]>>C=[P:3][CH2:2][CH2:1]C1CC1
broken P3–H4; formed C1–H4, C2–P3
barrier 30 kcal/mol

C(=[CH2:1])[CH:2]1C[CH2:3]1.[CH2:4]=[PH:5]>>C1=[CH:2]C[CH2:3][CH2:4][PH:5][CH2:1]1
broken C2–C3; formed C1–P5, C3–C4
barrier 40 kcal/mol

C1CC1[CH:1]=[CH2:2].C=[PH:3]>>C=[P:3][CH:1](C1CC1)[CH3:2]
broken P3–H4; formed C1–P3, C2–H4
barrier 64 kcal/mol

C=CC1C[CH2:1]1.[CH2:2]=[PH:3]>>C=C[C@H]1C[C@H:1]1[PH:3][CH3:2]
broken C1–H4; formed C1–P3, H4–C2
barrier 68 kcal/mol

CO/[CH:4]=C/C=[CH2:3].O=C(O)C[CH:1]=[CH2:2]>>CO[C@H:4]1C=C[CH2:3][CH2:2][C@H:1]1CC(=O)O
formed C1–C4, C2–C3
barrier 24 kcal/mol

C=C/[CH:3]=[CH:4]/OC.C=C[CH2:1]C(O)=[O:2]>>C=C/[CH:1]=C(/O)[O:2][CH:4](OC)[CH2:3]C=C
broken C1–H5; formed O2–C4, H5–C3
barrier 43 kcal/mol

N[C:1]1([OH:2])N(S)OC[O:3]1>>N[C:1](N(S)OC[OH:3])=[O:2]
broken C1–O3, O2–H4; formed O3–H4
barrier 32 kcal/mol

NC1(O)OC[O:1][N:2]1[SH:3]>>NC(O)(OC[OH:1])[N:2]=[S:3]
broken O1–N2, S3–H4; formed O1–H4
barrier 37 kcal/mol

SN1OCO[C:2]1([NH2:1])[OH:3]>>SN1OCO[C:2]1=[O:3].[NH3:1]
broken N1–C2, O3–H4; formed N1–H4
barrier 38 kcal/mol

SN1OCO[C:2]1([NH2:1])[OH:3]>>SN1OCO[C:2]1=[NH:1].[OH2:3]
broken N1–H4, C2–O3; formed O3–H4
barrier 51 kcal/mol

O[C:2]1([NH2:1])N(S)OC[O:3]1>>O[C:2](N(S)OC[OH:3])=[NH:1]
broken N1–H4, C2–O3; formed O3–H4
barrier 61 kcal/mol

CC(C)[CH:1]=[CH2:2].[SiH4:3]>>CC(C)[CH:1]([CH3:2])[SiH3:3]
broken Si3–H4; formed C1–Si3, C2–H4
barrier 55 kcal/mol

CC(C)C=[CH2:1].[SiH4:2]>>CC(C)/C=[CH:1]\[SiH3:2].[H:3][H:4]
broken C1–H3, Si2–H4; formed C1–Si2, H3–H4
barrier 75 kcal/mol

C=[CH:1]C(C)C.[SiH4:2]>>C=[C:1](C(C)C)[SiH3:2].[H:3][H:4]
broken C1–H3, Si2–H4; formed C1–Si2, H3–H4
barrier 81 kcal/mol

C=CC(C)[CH3:1].[SiH4:2]>>C=CC(C)[CH2:1][SiH3:2].[H:3][H:4]
broken C1–H3, Si2–H4; formed C1–Si2, H3–H4
barrier 81 kcal/mol

CP(C)[CH:2]=[CH2:1].c1cc[cH:4]c([NH2:3])c1>>CP(C)[C@@H:2]([CH3:1])[C@H:4]1C=CC=CC1=[NH:3]
broken N3–H5; formed C1–H5, C2–C4
barrier 44 kcal/mol

CP(C)[CH:2]=[CH2:1].c1ccc([NH2:3])cc1>>CP(C)[CH:2]([CH3:1])[NH:3]c1ccccc1
broken N3–H4; formed C1–H4, C2–N3
barrier 58 kcal/mol

CP(C)C=[CH2:1].Nc1c[cH:3]cc[cH:2]1>>CP(C)/C=[CH:1]/[CH:2]1C=C[CH2:3]C=C1N
broken C1–H4; formed C1–C2, H4–C3
barrier 60 kcal/mol

C=CP(C)[CH3:1].N[c:2]1cc[cH:3]cc1>>C=CP(C)[CH2:1][C:2]1(N)C=C[CH2:3]C=C1
broken C1–H4; formed C1–C2, H4–C3
barrier 70 kcal/mol